Calculated reactions, lowest barriers found (gas phase, no zero-point energy; products apart; closed-shell steps only)

reaction, barrier, reaction energy (eV)
C=C1N/C1=C(\Cl)N(C)OC>>C=C1NC1/C(Cl)=N\C.C=O,1.25 ± 0.04,-1.49 ± 0.03
C=C1N/C1=C(\Cl)N(C)OC>>C=CN=C=C(Cl)N(C)OC,3.03 ± 0.03,-0.68 ± 0.03
OB(O)CCl>>OCB(O)Cl,3.25 ± 0.02,+0.76 ± 0.02
OB(O)CCl>>CCl.O=BO,3.28 ± 0.02,+1.19 ± 0.02
OB(O)CCl>>Cl.OB1CO1,3.39 ± 0.02,+2.32 ± 0.02
OB(O)CCl>>OB1OC1Cl.[H][H],4.93 ± 0.02,+3.09 ± 0.02